Computed reactions, easiest found (gas phase, electronic energies; relative to separate molecules; from a machine-learned potential)

C#CCC(=C)C1CO1
* C#CCC(=C)CC=O, barrier 221 ± 9 kJ/mol; energy change -91 ± 1 kJ/mol
* C#CC/C(C)=C/C=O, barrier 273 ± 8 kJ/mol; energy change -106 ± 1 kJ/mol
* C=C1CC2=CCOC12, barrier 318 ± 9 kJ/mol; energy change -52 ± 1 kJ/mol
C=C/C=C/OC.N#CCc1ccc(F)cc1
* C=CC[C@@H](OC)[C@@H]1C=C(F)C=C/C1=C/C#N, barrier 177 ± 5 kJ/mol; energy change 32 ± 5 kJ/mol  (addition)